Isomers by computed energy, kcal/mol (gas phase, no zero-point energy; best shapes found; ±0.6 kcal/mol)

CC(=O)C(N)(S)Br < C=C(O)C(N)(S)Br < C=C(O)C([NH3+])([S-])Br
0.0, 8.9, 24.9

Cc1cnc[nH]1 < CC1=NCN=C1 < CC1C=NC=N1 < C=C1C=NCN1 < CC=C=NC=N < C=C=C/N=C\N < [CH]/N=C\C(C)=N
0.0, 13.7, 17.5, 24.1, 43.9, 48.1, 61.5

CCC1(F)[SiH2]CN1C < C/C=C(\F)[SiH2]CNC < CCC1(F)[SiH-]C[NH+]1C
0.0, 1.3, 32.8

C=NC(O)(CCCl)C(C)C < CC(C)=C(CCCl)N(C)O < CC(C)/C(=C/CCl)N(C)O < CC(C)C1(CCCl)ON1C < CNO/C(=C\CCl)C(C)C
0.0, 40.7, 41.0, 41.5, 42.0

c1cc(-c2cnc[nH]2)ccn1 < C1=NCN=C1c1ccncc1 < C1=NC=NC1c1ccncc1 < C1=C/C(=C2\C=NC=N2)CC=N1
0.0, 15.4, 21.3, 37.7

N[C@@]12CC[C@@H](S1)[C@H](F)C2=O < NC1(S)CCC=C(F)C1=O < N[C@@]1(S)CC=C[C@@H](F)C1=O < CC/C=C(/F)C(=O)C(N)=S < [NH3+]C1([S-])CCC=C(F)C1=O < N=C(S)CCCC(F)=C=O
0.0, 7.7, 14.8, 17.0, 24.1, 42.1

C/C=C(\CO)C(C)=S < C=C(S)/C(=C/C)CO ≈ C/C=C1\COSC1C < CCC1(C(C)=S)CO1 < C/C=C1\COC1(C)S
0.0, 8.4, 8.4, 12.2, 14.3

C[C@@H]1[C@H]2CCN(N)C[C@]1(C)C2 < C=C1CC(CC)CCN(N)C1 < CC[C@H]1C[C@@](C)(CN=N)[C@@H]1C
0.0, 1.0, 5.8

C=C=C=CCC#N < C#CC(=C)N=C=C < C#C/N=C(/C)C#C
0.0, 20.1, 27.7

CCCC1N=CNC1=O < CCCC(=C=O)/N=C\N < CCCC1C(=O)N1C=N
0.0, 35.8, 46.8